Calculated reactions, lowest barriers found (gas phase, no zero-point energy; reactants and products apart; closed-shell steps only; machine-learned potential)

Reactant: C1=NSC2=NNC12
Product: N=Nc1ccns1
Barrier: 0.57 ± 0.02 eV
Reaction energy: -1.85 ± 0.02 eV

Reactant: C1=NSC2=NNC12
Product: N#CS/N=C\C=N
Barrier: 1.23 ± 0.09 eV
Reaction energy: -1.62 ± 0.02 eV

Reactant: C1=NSC2=NNC12
Product: C1=NSC2[N-][NH+]=C12
Barrier: 2.06 ± 0.02 eV
Reaction energy: 0.75 ± 0.02 eV

Reactant: C1=NSC2=NNC12
Product: C1=NSC2=[NH+][N-]C12
Barrier: 2.83 ± 0.02 eV
Reaction energy: 0.76 ± 0.02 eV

Reactant: C1=NSC2=NNC12
Product: C1N=[S+][C-]2N=NC12
Barrier: 3.13 ± 0.09 eV
Reaction energy: 1.25 ± 0.02 eV

* * *

Reactant: NC(=O)[C@H]1CC[C@@H](S)CC1
Product: N=C(O)[C@H]1CC[C@@H](S)CC1
Barrier: 2.20 ± 0.03 eV
Reaction energy: 0.49 ± 0.03 eV

Reactant: NC(=O)[C@H]1CC[C@@H](S)CC1
Product: NC(=O)C1CC=CCC1.S
Barrier: 3.07 ± 0.03 eV
Reaction energy: 0.85 ± 0.03 eV

Reactant: NC(=O)[C@H]1CC[C@@H](S)CC1
Product: NC(O)=C1CCC(S)CC1
Barrier: 3.22 ± 0.03 eV
Reaction energy: 0.97 ± 0.03 eV

Reactant: NC(=O)[C@H]1CC[C@@H](S)CC1
Product: N.O=C=C1CCC(S)CC1
Barrier: 3.59 ± 0.03 eV
Reaction energy: 1.61 ± 0.03 eV

Reactant: NC(=O)[C@H]1CC[C@@H](S)CC1
Product: N=C=O.SC1CCCCC1
Barrier: 3.94 ± 0.03 eV
Reaction energy: 0.67 ± 0.03 eV

* * *

Reactant: CC(=O)C1=COCC1
Product: CC(=O)C1(C=O)CC1
Barrier: 2.28 ± 0.01 eV
Reaction energy: 0.34 ± 0.01 eV

Reactant: CC(=O)C1=COCC1
Product: C/C=C(\C=O)C(C)=O
Barrier: 2.72 ± 0.01 eV
Reaction energy: 0.15 ± 0.01 eV

* * *

Reactant: CC=C=C(C)C(=O)NN
Product: Cc1cc(C)c(NN)o1
Barrier: 2.57 ± 0.03 eV
Reaction energy: -0.42 ± 0.03 eV

Reactant: CC=C=C(C)C(=O)NN
Product: CC#CCC.NN=C=O
Barrier: 2.67 ± 0.03 eV
Reaction energy: 1.27 ± 0.03 eV

Reactant: CC=C=C(C)C(=O)NN
Product: C=CC#CC.NNC=O
Barrier: 3.65 ± 0.03 eV
Reaction energy: 1.30 ± 0.03 eV

* * *

Reactant: Fc1ccc([C@H]2CC[C@H](OC(F)(F)F)CC2)cc1
Product: C=CC(CC/C=C1/C=CC(F)=CC1)OC(F)(F)F
Barrier: 3.62 ± 0.06 eV
Reaction energy: 2.32 ± 0.05 eV

* * *

Reactant: C=C1CCC=N1.CCN1C=C1Cl
Product: CCN1[C@@H]2CC3=N[C@H](CC3)[C@@]21Cl
Barrier: 0.75 ± 0.04 eV
Reaction energy: -1.69 ± 0.04 eV

Reactant: C=C1CCC=N1.CCN1C=C1Cl
Product: C[C@@H](N1C=C1Cl)[C@]1(C)CCC=N1
Barrier: 2.30 ± 0.09 eV
Reaction energy: -1.13 ± 0.04 eV

* * *

Reactant: CSC1(N(C)C=O)CC1
Product: C/C=C(/SC)N(C)C=O
Barrier: 2.80 ± 0.09 eV
Reaction energy: -0.29 ± 0.03 eV

Reactant: CSC1(N(C)C=O)CC1
Product: CN(C=O)C1=CC1.CS
Barrier: 3.37 ± 0.03 eV
Reaction energy: 2.04 ± 0.03 eV

Reactant: CSC1(N(C)C=O)CC1
Product: CN1C(O)CSC12CC2
Barrier: 3.47 ± 0.03 eV
Reaction energy: 0.50 ± 0.03 eV

Reactant: CSC1(N(C)C=O)CC1
Product: C/N=C\O.CSC1=CC1
Barrier: 3.48 ± 0.03 eV
Reaction energy: 2.56 ± 0.03 eV

Reactant: CSC1(N(C)C=O)CC1
Product: CNC1(SC)CC1.[C-]#[O+]
Barrier: 3.63 ± 0.03 eV
Reaction energy: 0.68 ± 0.03 eV

* * *

Reactant: C#CC[C@H]1CC[C@@H](C=O)CC1
Product: C#CCC(C=C)CC/C=C\O
Barrier: 3.05 ± 0.02 eV
Reaction energy: 1.39 ± 0.02 eV

Reactant: C#CC[C@H]1CC[C@@H](C=O)CC1
Product: C#CCC1CC=CCC1.C=O
Barrier: 3.59 ± 0.02 eV
Reaction energy: 1.32 ± 0.02 eV

* * *

Reactant: CC12CO[NH+]3[BH-]1C3C2=O
Product: CC12CO[BH-]1[NH+]=CC2=O
Barrier: 0.24 ± 0.03 eV
Reaction energy: -2.53 ± 0.03 eV

* * *

Reactant: C=CNC(C)(C)C(=C)C
Product: CC(C)=C(C)CCC=N
Barrier: 1.49 ± 0.03 eV
Reaction energy: -0.25 ± 0.03 eV

Reactant: C=CNC(C)(C)C(=C)C
Product: C=C(C)C(=C)C.CC=N
Barrier: 2.32 ± 0.03 eV
Reaction energy: 0.53 ± 0.03 eV

Reactant: C=CNC(C)(C)C(=C)C
Product: C=C=N.CC(C)=C(C)C
Barrier: 2.64 ± 0.03 eV
Reaction energy: 0.96 ± 0.03 eV

* * *

Reactant: N[C@H]1CC[C@@H]([SiH3])CC1
Product: [SiH3]NC1CCCCC1
Barrier: 3.04 ± 0.02 eV
Reaction energy: -0.61 ± 0.02 eV

Reactant: N[C@H]1CC[C@@H]([SiH3])CC1
Product: N.[SiH3]C1CC=CCC1
Barrier: 3.34 ± 0.02 eV
Reaction energy: 0.65 ± 0.02 eV

Reactant: N[C@H]1CC[C@@H]([SiH3])CC1
Product: NC1CC=CCC1.[SiH4]
Barrier: 3.61 ± 0.02 eV
Reaction energy: 1.19 ± 0.02 eV

Reactant: N[C@H]1CC[C@@H]([SiH3])CC1
Product: CCC([SiH3])CCC=N
Barrier: 4.45 ± 0.02 eV
Reaction energy: 0.77 ± 0.02 eV

Reactant: N[C@H]1CC[C@@H]([SiH3])CC1
Product: NC[C@@H]1CC[C@H]([SiH3])C1
Barrier: 5.25 ± 0.02 eV
Reaction energy: 0.28 ± 0.02 eV

* * *

Reactant: COC(=O)[C@H]1CC[C@H](CCl)CC1
Product: C=C1CCC(C(=O)OC)CC1.Cl
Barrier: 2.61 ± 0.04 eV
Reaction energy: 0.77 ± 0.04 eV

Reactant: COC(=O)[C@H]1CC[C@H](CCl)CC1
Product: COC(O)=C1CCC(CCl)CC1
Barrier: 3.59 ± 0.04 eV
Reaction energy: 1.23 ± 0.04 eV

Reactant: COC(=O)[C@H]1CC[C@H](CCl)CC1
Product: C=CC(CCCCCl)C(=O)OC
Barrier: 4.14 ± 0.09 eV
Reaction energy: 1.03 ± 0.04 eV

Reactant: COC(=O)[C@H]1CC[C@H](CCl)CC1
Product: C=O.O[C][C@H]1CC[C@H](CCl)CC1
Barrier: 4.89 ± 0.04 eV
Reaction energy: 3.93 ± 0.04 eV